Computed reactant, transition state and product (electronic energies, gas phase; from a machine-learned potential, ±0.05 eV)

Cc1ccc(C(CC(F)(F)F)N=O)cc1 → Cc1ccc(/C(CC(F)(F)F)=[NH+]\[O-])cc1 ([1,2] hydrogen shift)

Start (Å)
C 0.307 -2.475 0.359
C 0.794 -1.155 0.939
N 2.284 -1.052 0.684
O 2.901 -0.670 1.641
C 0.614 -3.651 1.245
F 1.923 -3.769 1.492
F -0.001 -3.548 2.432
F 0.206 -4.795 0.687
C 0.182 0.038 0.257
C -0.381 1.061 1.017
C -0.928 2.179 0.400
C -0.914 2.311 -0.988
C -1.529 3.510 -1.653
C -0.332 1.293 -1.741
C 0.211 0.169 -1.131
H -0.771 -2.447 0.219
H 0.775 -2.659 -0.608
H 0.633 -1.099 2.016
H -0.392 0.981 2.097
H -1.365 2.963 1.006
H -2.579 3.327 -1.885
H -1.019 3.746 -2.585
H -1.481 4.383 -1.005
H -0.295 1.383 -2.819
H 0.669 -0.598 -1.740

Saddle point (Å), 2.16 eV above the start
C -0.032 -2.420 0.797
C 0.857 -1.209 0.651
N 2.225 -1.435 0.806
O 3.047 -0.568 0.427
C 0.404 -3.511 1.749
F 1.463 -4.193 1.329
F 0.682 -3.027 2.969
F -0.598 -4.388 1.896
C 0.291 -0.014 0.014
C -0.922 0.505 0.487
C -1.469 1.643 -0.077
C -0.839 2.286 -1.148
C -1.438 3.523 -1.750
C 0.358 1.758 -1.622
C 0.935 0.630 -1.045
H -1.021 -2.106 1.121
H -0.152 -2.885 -0.184
H 1.603 -1.260 1.849
H -1.426 0.034 1.320
H -2.397 2.041 0.313
H -2.488 3.366 -1.999
H -0.911 3.815 -2.655
H -1.389 4.355 -1.048
H 0.859 2.240 -2.452
H 1.872 0.250 -1.413

Product (Å), -0.35 eV from the start
C -0.186 -2.617 0.696
C 0.684 -1.642 -0.044
N 1.845 -2.141 -0.424
O 2.799 -1.591 -1.051
C -0.033 -2.548 2.200
F 1.209 -2.878 2.572
F -0.287 -1.334 2.689
F -0.870 -3.405 2.797
C 0.272 -0.268 -0.305
C -1.007 0.157 0.091
C -1.442 1.448 -0.155
C -0.624 2.375 -0.801
C -1.089 3.781 -1.043
C 0.648 1.958 -1.185
C 1.101 0.668 -0.947
H -1.238 -2.476 0.458
H 0.064 -3.643 0.416
H 2.000 -3.118 -0.166
H -1.673 -0.515 0.610
H -2.434 1.744 0.164
H -2.173 3.826 -1.130
H -0.650 4.188 -1.952
H -0.798 4.430 -0.214
H 1.307 2.657 -1.685
H 2.090 0.372 -1.255

Changing bonds at start, saddle and product (Å; atoms numbered as listed): C2–H18 1.09, 1.41, 1.98; N3–H18 2.12, 1.23, 1.02